Addition, calculated barrier and reaction energy (gas phase, electronic energies; relative to the pair in contact; closed-shell steps only; from a machine-learned potential, ±0.7 kcal/mol)

(barrier, reaction energy; kcal/mol)
- C=[NH2+].NC(=O)CC=O → C=[NH+]C(O)CC(N)=O: 25.3, -18.1
- CC#[O+].CC(=O)NC(N)=O → CC(=O)O/C(C)=[NH+]\C(N)=O: 0.7, -1.1
- CC(=O)NBr.O=[N+]=O → C/C(=[NH+]/Br)OON=O: 32.3, +21.8
- CC(=O)NOC(F)(F)F.[C-]#N → CC([O-])(C#N)NOC(F)(F)F: 21.9, +15.2
- CC#[O+].NC(=O)CCC(=O)O → CC(=O)OC(=[NH2+])CCC(=O)O: 1.9, -15.3
- CC(=O)Nc1ccco1.O=[N+]=O → C/C(=N/c1ccc[oH+]1)O[N+](=O)[O-]: 60.0, +38.7